Computed reactant, transition state and product (electronic energies, gas phase; ±2 kJ/mol)

O=NC1=CCCSC1 → C1CC2ON=C2CS1 (ring closure (ring of 4))

15
reactant, positions in Å
O -1.37 -2.98 -0.13
N -1.82 -1.90 0.16
C -0.87 -0.80 0.12
C 0.29 -0.91 -0.55
C 1.31 0.17 -0.68
C 1.09 1.34 0.27
S -0.61 1.94 0.21
C -1.39 0.43 0.79
H 0.48 -1.86 -1.03
H 1.31 0.53 -1.71
H 2.30 -0.26 -0.51
H 1.73 2.18 0.02
H 1.31 1.04 1.30
H -1.29 0.35 1.88
H -2.46 0.52 0.58

15
transition state, 129 kJ/mol above the reactant
O -0.32 -2.68 0.22
N -1.37 -1.94 0.55
C -0.99 -0.73 0.21
C 0.12 -0.90 -0.68
C 1.27 0.05 -0.70
C 1.08 1.14 0.35
S -0.53 1.94 0.16
C -1.57 0.56 0.69
H -0.03 -1.55 -1.53
H 1.38 0.48 -1.69
H 2.18 -0.53 -0.50
H 1.83 1.93 0.23
H 1.17 0.74 1.36
H -1.67 0.55 1.78
H -2.55 0.74 0.26

15
product, -5 kJ/mol relative to the reactant
O 0.23 -2.18 0.28
N -0.82 -1.61 1.10
C -1.05 -0.65 0.25
C 0.04 -1.08 -0.67
C 1.19 -0.08 -0.70
C 1.08 0.91 0.46
S -0.42 1.93 0.33
C -1.72 0.63 0.50
H -0.23 -1.46 -1.65
H 1.16 0.46 -1.64
H 2.14 -0.63 -0.65
H 1.90 1.63 0.43
H 1.11 0.41 1.42
H -2.14 0.65 1.50
H -2.48 0.86 -0.24

Bond lengths, start to saddle to product (Å; atoms in order): O1–C4 2.68, 2.05, 1.46


CC1=C=C(N)PCN1 → CC1=CC(=N)PCN1 ([1,3] hydrogen shift)

17
reactant, positions in Å
C 0.84 -0.45 -2.38
C 0.30 -0.01 -1.06
C 1.04 0.51 -0.06
C 0.83 0.38 1.26
N 1.17 1.28 2.25
P -0.29 -1.04 1.58
C -1.59 -0.27 0.44
N -1.07 -0.12 -0.91
H 0.36 0.08 -3.20
H 1.91 -0.26 -2.43
H 0.67 -1.52 -2.52
H 1.35 0.89 3.16
H 1.86 1.96 1.97
H -0.90 -0.55 2.76
H -2.47 -0.92 0.41
H -1.88 0.70 0.85
H -1.56 -0.60 -1.64

17
transition state, 135 kJ/mol above the reactant
C 0.77 0.16 -2.34
C 0.34 -0.00 -0.92
C 1.06 0.48 0.13
C 0.70 0.17 1.47
N 1.61 0.75 2.22
P -0.62 -1.00 1.90
C -1.64 -0.53 0.42
N -0.84 -0.73 -0.77
H 0.03 0.73 -2.91
H 1.72 0.69 -2.38
H 0.89 -0.81 -2.82
H 1.62 0.71 3.23
H 2.09 1.14 1.12
H -1.30 -0.21 2.85
H -2.51 -1.18 0.38
H -1.96 0.51 0.51
H -1.38 -0.81 -1.62

17
product, -146 kJ/mol relative to the reactant
C 0.81 0.17 -2.29
C 0.36 0.00 -0.87
C 1.09 0.47 0.17
C 0.79 0.24 1.57
N 1.53 0.77 2.48
P -0.55 -0.98 1.92
C -1.61 -0.50 0.48
N -0.83 -0.69 -0.73
H 0.07 0.75 -2.86
H 1.76 0.69 -2.33
H 0.91 -0.80 -2.77
H 1.22 0.50 3.41
H 2.01 1.01 -0.04
H -1.22 -0.20 2.89
H -2.48 -1.15 0.44
H -1.94 0.54 0.58
H -1.36 -0.76 -1.58

Bond lengths, start to saddle to product (Å; atoms in order): N5–H13 1.01, 1.26, 2.57; C3–H13 2.62, 1.57, 1.08


Brc1cn[n-]c1/[NH+]=c1/ocno1 → BrC1C=NN=C1/N=c1/ocno1 ([1,3] hydrogen shift)

15
reactant, positions in Å
Br 1.58 0.55 2.05
C 1.75 -0.51 0.52
C 2.70 -1.48 0.20
N 2.51 -1.92 -1.06
N 1.45 -1.26 -1.60
C 1.01 -0.44 -0.65
H 3.50 -1.86 0.81
N -0.08 0.42 -0.96
C -1.12 0.56 -0.22
O -2.10 1.43 -0.49
C -2.99 1.23 0.52
N -2.65 0.34 1.36
O -1.38 -0.12 0.88
H -0.07 0.92 -1.84
H -3.89 1.81 0.54

15
transition state, 210 kJ/mol above the reactant
Br 1.69 0.87 1.94
C 1.90 -0.07 0.30
C 2.95 -1.02 0.06
N 2.55 -1.99 -0.73
N 1.22 -1.73 -1.12
C 0.83 -0.73 -0.40
H 3.94 -1.02 0.48
N -0.13 0.30 -0.80
C -1.29 0.38 -0.29
O -2.06 1.47 -0.41
C -3.21 1.13 0.23
N -3.22 -0.04 0.72
O -1.94 -0.56 0.39
H 1.01 0.86 -0.59
H -4.01 1.85 0.28

15
product, -99 kJ/mol relative to the reactant
Br 2.01 1.21 1.99
C 2.16 0.41 0.23
C 2.90 -0.88 0.26
N 2.19 -1.86 -0.14
N 0.87 -1.38 -0.48
C 0.84 -0.12 -0.25
H 3.92 -1.01 0.58
N -0.21 0.75 -0.51
C -1.40 0.36 -0.34
O -2.45 1.17 -0.63
C -3.53 0.46 -0.26
N -3.29 -0.69 0.22
O -1.87 -0.79 0.17
H 2.58 1.17 -0.42
H -4.51 0.90 -0.38

Changing bonds at start, saddle and product (Å; atoms numbered as listed): N8–H14 1.01, 1.28, 2.82; C2–H14 3.30, 1.57, 1.09